Calculated start, saddle point and product (electronic energies, gas phase; machine-learned potential, ±0.5 kcal/mol)

CC1OCCC(=O)/C1=C/O → C.O=CC1=COCCC1=O (loss of methane)

Start (Å)
C -1.16 -1.47 0.69
C -0.33 -0.21 0.92
O 1.02 -0.53 1.21
C 1.77 -0.89 0.06
C 1.95 0.31 -0.85
C 0.63 0.96 -1.20
O 0.50 1.61 -2.22
C -0.46 0.78 -0.21
C -1.54 1.56 -0.36
O -2.63 1.58 0.43
H -1.05 -2.14 1.53
H -2.21 -1.22 0.56
H -0.85 -1.98 -0.22
H -0.68 0.26 1.85
H 2.72 -1.26 0.42
H 1.28 -1.71 -0.48
H 2.55 1.06 -0.33
H 2.46 0.05 -1.78
H -1.61 2.27 -1.18
H -2.54 0.94 1.14

Saddle point (Å), 53.4 kcal/mol above the start
C -1.62 -1.31 0.91
C -0.11 0.22 0.95
O 0.98 -0.53 1.15
C 1.68 -0.89 -0.05
C 2.08 0.34 -0.83
C 0.84 1.14 -1.19
O 0.79 1.85 -2.18
C -0.26 1.00 -0.24
C -1.54 1.44 -0.50
O -2.49 1.06 0.27
H -1.14 -1.70 1.80
H -2.69 -1.51 0.99
H -1.25 -1.80 0.02
H -0.50 0.60 1.89
H 2.54 -1.47 0.29
H 1.03 -1.54 -0.65
H 2.73 0.97 -0.22
H 2.61 0.08 -1.74
H -1.77 2.02 -1.39
H -2.06 -0.00 0.70

Product (Å), 2.6 kcal/mol from the start
C -2.41 -1.86 0.84
C 0.17 0.40 0.92
O 1.23 -0.37 1.16
C 2.01 -0.69 -0.00
C 2.27 0.53 -0.86
C 0.96 1.17 -1.26
O 0.81 1.75 -2.31
C -0.08 1.07 -0.23
C -1.34 1.82 -0.36
O -2.23 1.78 0.46
H -1.77 -2.04 1.70
H -3.32 -2.45 0.94
H -1.89 -2.17 -0.06
H -0.52 0.44 1.75
H 2.92 -1.13 0.38
H 1.45 -1.44 -0.56
H 2.85 1.27 -0.30
H 2.84 0.26 -1.75
H -1.43 2.43 -1.27
H -2.66 -0.81 0.78

Changing bonds at start, saddle and product (Å; atoms numbered as listed): C1–C2 1.53, 2.15, 3.43; O10–H20 0.96, 1.23, 2.64; C1–H20 2.81, 1.39, 1.09


C[C@]1([SiH3])C[C@]1(N)F → CC1([SiH3])CC1=N.F (loss of hydrogen fluoride)

Start (Å)
C 0.82 0.79 1.42
C 0.17 -0.06 0.35
Si -1.19 -1.21 0.90
C 1.06 -0.53 -0.81
C 0.04 0.51 -1.02
N -1.12 0.24 -1.78
F 0.53 1.80 -1.19
H 1.28 0.16 2.18
H 1.59 1.44 1.00
H 0.09 1.43 1.92
H -0.84 -1.73 2.24
H -1.34 -2.34 -0.03
H -2.48 -0.49 1.02
H 0.89 -1.51 -1.24
H 2.09 -0.19 -0.78
H -1.86 0.88 -1.55
H -0.93 0.27 -2.77

Saddle point (Å), 52.7 kcal/mol above the start
C 0.26 1.72 -0.26
C 0.36 0.22 -0.05
Si 1.42 -0.35 1.38
C 0.36 -0.71 -1.31
C -0.74 -0.66 -0.36
N -1.72 -1.35 0.13
F -2.35 0.85 -0.29
H -0.42 1.93 -1.07
H -0.15 2.19 0.63
H 1.25 2.13 -0.46
H 2.78 0.19 1.18
H 0.87 0.15 2.65
H 1.46 -1.82 1.38
H 0.99 -1.58 -1.36
H 0.16 -0.20 -2.25
H -2.39 -0.64 0.51
H -2.10 -2.07 -0.47

Product (Å), 11.2 kcal/mol from the start
C 0.20 1.61 -0.51
C 0.41 0.15 -0.19
Si 1.45 -0.26 1.30
C 0.51 -0.87 -1.38
C -0.67 -0.77 -0.52
N -1.85 -1.08 -0.23
F -2.58 0.51 1.72
H -0.39 1.73 -1.42
H -0.33 2.11 0.30
H 1.16 2.12 -0.66
H 2.80 0.29 1.09
H 0.87 0.32 2.52
H 1.54 -1.73 1.42
H 1.17 -1.72 -1.28
H 0.44 -0.45 -2.38
H -2.44 -0.13 1.03
H -2.22 -1.81 -0.84

Changing bonds at start, saddle and product (Å; atoms numbered as listed): C5–F7 1.39, 2.21, 3.21; N6–H16 1.01, 1.05, 1.69; F7–H16 2.59, 1.69, 0.95


C=N[C@@](F)(C=N)[C@H](C)N → C/N=C(\F)C=N.CC=N

Start (Å)
C -1.01 2.42 0.23
N -0.03 1.65 0.49
C 0.08 0.42 -0.24
F -0.92 0.25 -1.17
C 1.42 0.47 -0.95
N 1.51 0.31 -2.20
C 0.01 -0.76 0.76
C 0.16 -2.09 0.04
N -1.21 -0.77 1.54
H -1.76 2.20 -0.52
H -1.09 3.35 0.79
H 2.26 0.66 -0.28
H 2.49 0.38 -2.49
H 0.84 -0.61 1.45
H -0.68 -2.24 -0.64
H 1.07 -2.13 -0.55
H 0.17 -2.89 0.77
H -2.01 -0.86 0.92
H -1.32 0.10 2.05

Saddle point (Å), 47.1 kcal/mol above the start
C -1.55 1.70 0.34
N -0.22 1.68 0.12
C 0.28 0.85 -0.73
F -0.50 0.26 -1.67
C 1.72 0.74 -0.95
N 2.20 -0.03 -1.86
C 0.03 -0.96 0.93
C -0.28 -1.98 -0.11
N -0.94 -0.45 1.68
H -2.24 1.38 -0.44
H -1.90 2.46 1.02
H 2.31 1.34 -0.26
H 3.21 0.02 -1.85
H 1.05 -0.86 1.27
H -1.29 -1.84 -0.49
H 0.43 -1.93 -0.93
H -0.21 -2.96 0.35
H -1.57 0.37 1.12
H -0.55 0.10 2.44

Product (Å), 9.5 kcal/mol from the start
C -1.87 2.06 0.18
N -0.43 2.08 0.04
C 0.10 1.22 -0.70
F -0.59 0.32 -1.41
C 1.56 1.11 -0.84
N 2.09 0.15 -1.49
C 0.33 -1.69 1.09
C -0.10 -2.49 -0.09
N -0.43 -0.83 1.63
H -2.38 1.97 -0.78
H -2.19 2.98 0.67
H 2.11 1.90 -0.33
H 3.11 0.23 -1.47
H 1.35 -1.87 1.46
H -1.13 -2.26 -0.35
H 0.55 -2.26 -0.94
H 0.00 -3.56 0.13
H -2.15 1.21 0.80
H 0.04 -0.38 2.41

Bond lengths, start to saddle to product (Å; atoms in order): C3–C7 1.55, 2.47, 3.42; N9–H18 1.01, 1.18, 2.79; C1–H18 3.50, 1.54, 1.09